Calculated reactions (electronic energies, gas phase; relative to separate molecules; closed-shell steps only)

product, barrier (kcal/mol)

OC(O)CCF.PC(Cl)=C=CCl
O[C@@H](CCF)O[C@H](Cl)/C=C(\P)Cl	54 ± 1  (addition)


NCOCCC[SiH3]
C1CO[SiH2]C1.CN	56 ± 1  (loss of methylamine)
CCCOCN[SiH3]	56 ± 1
C=N.OCCC[SiH3]	60 ± 1
CN.O=CCC[SiH3]	69 ± 1  (loss of methylamine)
C=CC[SiH3].NCO	75 ± 1
CCC[SiH2]OCN	76 ± 1
CCC[SiH3].NC=O	91 ± 2


CC(N)(SN)SBr
CC(N)(Br)SSN	15 ± 1
CC(N)(N)SSBr	36 ± 1
CC(=[NH2+])SBr.N[S-]	41 ± 2  (dissociation)


C[C@@H](O)C[C@@]1(P)CC[C@@H]1C
C=C(P)CC(C)O.C=CC	63 ± 2  (retro-[2+2] cycloaddition)
CC[C@H](C)C(=P)C[C@@H](C)O	66 ± 2
CCCCC(=P)CC(C)O	66 ± 2
CC(C)O.CC1CCC1=P	87 ± 1


C=C[C@@H](S)[C@](C)(C=C)CC
C/C=C(\C)CC.C=CC=S	40 ± 1
C=CC(C)(CC)/C(S)=C/C	55 ± 2
C/C=C\S.C=CC(=C)CC	56 ± 1
C/C=C/S.C=C=C(C)CC	65 ± 1
C=CC(C)CC.C=CC=S	73 ± 1


CN[C@@]1(O)CCC[C@H]1C
C/N=C1\CCCC1C.O	46 ± 1  (loss of water)
CCCC(C)C(=O)NC	71 ± 1
CCCC(C)/C(O)=N/C	86 ± 1
CCCC(C)/C(O)=N\C	92 ± 1


CC1=NC2=C(Cl)C2C1
CC1=N[C]C(Cl)=CC1	12 ± 1  (ring opening)
C=C(C)/N=C1C=C\1Cl	37 ± 1  (ring opening)
CC1=N/C(=C/Cl)C=C1	49 ± 1
CC1(Cl)CC=C=C=N1	56 ± 1


CCN(OC)C(C)(C)C
COCN(C)C(C)(C)C	88 ± 1
CCN(C)C(C)(C)OC	88 ± 1